Isomers, calculated energies in kcal/mol (gas phase, electronic energies; best shapes found; from a machine-learned potential, ±0.7 kcal/mol)

| isomer | energy |
|---|---|
| CO[C@@H]1CC(Br)=CC[C@H]1F | 0.0 |
| CO[C@@H]1C/C(=C\CBr)[C@@H]1F | 28.1 |
| C=C[C@]1(Br)C[C@@H](OC)[C@H]1F | 28.3 |